[1,2] shift of a group, calculated barrier and reaction energy (electronic energies, gas phase; closed-shell steps only)

(barrier, reaction energy; kcal/mol)
CSC(Cl)=C=C(Cl)CO>>CS[C]/C(Cl)=C(/Cl)CO  49 ± 1  22 ± 1
CCSC(Cl)P(C)Cl>>CCSC=P(C)(Cl)Cl  33 ± 1  6 ± 1
CN1SCN1SN>>CN1SCN=S1N  25 ± 2  -15 ± 1
N#CCC1([O-])C=CC(=O)C=C1>>N#CCOc1ccc([O-])cc1  57 ± 1  -7 ± 1
CCSC(Cl)P(C)Cl>>CCSP(C)(Cl)=CCl  71 ± 2  17 ± 1
N#CCC1([O-])C=CC(=O)C=C1>>[C-]#[N+]CC1([O-])C=CC(=O)C=C1  66 ± 1  23 ± 1
N#CCC1([O-])C=CC(=O)C=C1>>N#CCC1C=C([O-])C=CC1=O  11 ± 1  -10 ± 1
CC1=[O+][BH-]1[SiH2]Br>>CC1([SiH2]Br)BO1  32 ± 1  -18 ± 1
CB(CO)C(N)O>>C[B-](O)(C=[NH2+])CO  2 ± 1  -17 ± 1